Computed reactions, easiest found (electronic energies, gas phase; reactants and products apart; closed-shell steps only; machine-learned potential)

Start: C[C@@]1(Cl)[C@@H]2SN21

| product | barrier (eV) | reaction energy (eV) | kind |
|---|---|---|---|
| C/C(Cl)=N/C=S | 1.27 ± 0.09 | -1.76 ± 0.02 |  |
| C/C(Cl)=N\C=S | 1.49 ± 0.09 | -1.68 ± 0.02 |  |
| CC1(Cl)N=C1S | 1.70 ± 0.09 | -0.85 ± 0.02 |  |


Start: C[C@@H]1CO[C@](C)(C#N)[C@H]1C

| product | barrier (eV) | reaction energy (eV) | kind |
|---|---|---|---|
| C=C(C#N)[C@@H](C)[C@H](C)CO | 2.93 ± 0.03 | +0.48 ± 0.03 |  |
| C[C@@H]([C@H](C)C=O)[C@@H](C)C#N | 3.41 ± 0.09 | +0.03 ± 0.03 |  |
| C=CC(C)COC(C)=C=N | 3.57 ± 0.03 | +2.16 ± 0.03 |  |
| C[C@H](C=O)[C@H](C)[C@]1(C)C=N1 | 3.61 ± 0.03 | +1.80 ± 0.03 |  |
| C[C@@H]1CO[C@]2(C)[C]NC[C@@H]12 | 4.17 ± 0.09 | +2.36 ± 0.03 |  |


Start: CC1(N=O)C=C1.NC(=S)C(=O)F

| product | barrier (eV) | reaction energy (eV) | kind |
|---|---|---|---|
| C[C@@]1(N=O)C[C@@H]1SC(=N)C(=O)F | 1.10 ± 0.04 | -1.59 ± 0.04 | addition |


Start: C=C1CC1=N.CC1(N2[S+]3OC23[O-])OO1

| product | barrier (eV) | reaction energy (eV) | kind |
|---|---|---|---|
| CC1(N2SOC23NC2=C(CO3)C2)OO1 | 2.06 ± 0.04 | +0.49 ± 0.04 |  |


Start: CCN1NC1S.NC(=O)C1C=N1

| product | barrier (eV) | reaction energy (eV) | kind |
|---|---|---|---|
| CCN1N[C@@H]1S[C@](N)(O)[C@H]1C=N1 | 1.44 ± 0.04 | +0.19 ± 0.04 | addition |


Start: CC(=O)/N=C(/F)C1N[SiH2]1

| product | barrier (eV) | reaction energy (eV) | kind |
|---|---|---|---|
| CC1=NC(F)=CN[SiH2]O1 | 0.35 ± 0.03 | -2.10 ± 0.03 | [1,5] shift of a group |


Start: O=C(OS)C(=O)C1=CSCC1

| product | barrier (eV) | reaction energy (eV) | kind |
|---|---|---|---|
| O=C1OSC2(CCSC2)C1=O | 2.98 ± 0.04 | -0.34 ± 0.03 |  |
| C/C=C(\C=S)C(=O)C(=O)OS | 3.04 ± 0.03 | +0.88 ± 0.03 |  |
| C=CC(C=S)C(=O)C(=O)OS | 3.39 ± 0.03 | +1.22 ± 0.03 |  |


Start: CC1=C[C@@H](CCN)[C@H]1O

| product | barrier (eV) | reaction energy (eV) | kind |
|---|---|---|---|
| CC(/C=C\CCN)=C\O | 1.33 ± 0.03 | -0.41 ± 0.03 | ring opening |
| C=C[C@@H]1C=C(C)[C@@H]1O.N | 3.02 ± 0.03 | +0.63 ± 0.03 | loss of ammonia |
| C[C@]12C[C@@H](CCN)[C@H]1O2 | 3.19 ± 0.03 | +0.41 ± 0.03 |  |
| C/C(C=O)=C/CCCN | 3.33 ± 0.03 | -0.75 ± 0.03 |  |
| C[C@@]12C[C@@H](CCN1)[C@H]2O | 4.07 ± 0.03 | -0.79 ± 0.03 |  |


Start: C=C(CBr)CC(C)S

| product | barrier (eV) | reaction energy (eV) | kind |
|---|---|---|---|
| C=C(C)CBr.CC=S | 1.75 ± 0.03 | +0.93 ± 0.02 |  |
| C[C@@H]1C[C@](C)(CBr)S1 | 2.12 ± 0.09 | -0.30 ± 0.02 |  |
| C[C@@H]1C[C@@](C)(CBr)S1 | 2.16 ± 0.09 | -0.32 ± 0.02 |  |
| C[C@@H]1C[C@H](CBr)CS1 | 2.73 ± 0.09 | -0.78 ± 0.02 |  |
| C=CCC(=C)CBr.S | 3.07 ± 0.03 | +0.94 ± 0.02 | loss of hydrogen sulfide |
| C.C=C(CBr)CC=S | 3.87 ± 0.09 | +0.90 ± 0.02 | loss of methane |


Start: C=[B-]1C[O+]=C1C.ClC1=CCCS1

| product | barrier (eV) | reaction energy (eV) | kind |
|---|---|---|---|
| CC12OCB1CCC/C=C(/Cl)S2 | 2.14 ± 0.10 | -1.62 ± 0.04 |  |
| CC1=[O+]CB1CCC/C=C(\[S-])Cl | 2.66 ± 0.09 | +0.12 ± 0.09 |  |


Start: CNN(C)C(=S)C(Cl)CC=O

| product | barrier (eV) | reaction energy (eV) | kind |
|---|---|---|---|
| CNN(C)[C@@]1(S)OC=C[C@@H]1Cl | 1.71 ± 0.03 | +0.91 ± 0.04 |  |
| CNN(C)C(=S)/C=C/C=O.Cl | 2.35 ± 0.04 | +0.71 ± 0.03 | loss of hydrogen chloride |
| C/N=C(\S)C(Cl)CC=O.C=N | 2.47 ± 0.04 | +0.34 ± 0.03 |  |
| [CH2-]N([NH2+]C)C(=S)C(Cl)CC=O | 2.88 ± 0.03 | +2.53 ± 0.03 | [1,3] hydrogen shift |
| CNN(C)C(=S)C(Cl)/C=C/O | 3.04 ± 0.03 | +0.49 ± 0.03 | [1,3] hydrogen shift |
| C/N=C(/SNC)C(Cl)CC=O | 3.04 ± 0.09 | -0.01 ± 0.03 | [1,3] shift of a group |
| C=NNC.O=CCC(Cl)C=S | 3.51 ± 0.03 | +1.44 ± 0.03 |  |
| C/N=C(/S)C(Cl)CC=O.C=N | 3.61 ± 0.03 | +0.61 ± 0.03 |  |


Start: C=C(OC)C1(C)COC1

| product | barrier (eV) | reaction energy (eV) | kind |
|---|---|---|---|
| C=C(C)C(=C)OC.C=O | 2.86 ± 0.02 | +0.29 ± 0.02 | retro-[2+2] cycloaddition |
| CCC(=O)C1(C)COC1 | 3.33 ± 0.02 | -0.88 ± 0.02 | [1,3] shift of a group |
| COC1=CCC1(C)CO | 4.07 ± 0.09 | -0.26 ± 0.02 |  |